Computed activation energies (electronic energies, gas phase; closed-shell steps only)

{"reactant": "C[Si](C)(C)/C=C/C(O)C1CC1", "reactions_kcal_mol": [{"product": "C[Si](C)(C)C(O)/C=C/C1CC1", "barrier": 65.3, "error": 0.8, "type": "[1,3] shift of a group"}, {"product": "C[Si](C)(C)[C@@H]1C[C@]1(O)C1CC1", "barrier": 68.1, "error": 0.9}, {"product": "C[Si](C)(C)C=C=CC1CC1.O", "barrier": 81.9, "error": 0.8, "type": "loss of water"}]}

* * *

{"reactant": "CN(C)/C=C/[C@@H](O)[C@H]1CO1", "reactions_kcal_mol": [{"product": "CN(C)/C=C/C(C=O)CO", "barrier": 55.5, "error": 0.7}, {"product": "CN(C)C(/C=C/O)CC=O", "barrier": 57.6, "error": 0.7}, {"product": "CN(C)/C=C/C(O)CC=O", "barrier": 61.1, "error": 2.1}, {"product": "CN(C)/C=C/C(O)=C\\CO", "barrier": 64.7, "error": 0.7}, {"product": "CC(=O)C(O)/C=C/N(C)C", "barrier": 65.0, "error": 2.1}, {"product": "C=CN(C)C.O=CC1CO1", "barrier": 65.5, "error": 0.7}]}

* * *

{"reactant": "C=CC(O)CCl", "reactions_kcal_mol": [{"product": "C=CC(Cl)CO", "barrier": 61.8, "error": 0.4}, {"product": "C=CC(=C)O.Cl", "barrier": 62.5, "error": 0.4, "type": "loss of hydrogen chloride"}, {"product": "C[C@@H]1O[C@H]1CCl", "barrier": 69.8, "error": 0.4}, {"product": "C[C@@H]1O[C@@H]1CCl", "barrier": 70.3, "error": 0.4}, {"product": "C=C/C=C\\Cl.O", "barrier": 71.7, "error": 0.4, "type": "loss of water"}, {"product": "C=C/C=C/Cl.O", "barrier": 71.8, "error": 0.4, "type": "loss of water"}, {"product": "OC/C=C\\CCl", "barrier": 72.0, "error": 0.5, "type": "[1,3] shift of a group"}, {"product": "C/C=C(/O)CCl", "barrier": 78.0, "error": 0.4, "type": "[1,3] hydrogen shift"}, {"product": "C=C=CCCl.O", "barrier": 81.4, "error": 0.4, "type": "loss of water"}, {"product": "C=C.O=CCCl", "barrier": 92.2, "error": 0.4, "type": "loss of ethylene"}, {"product": "C=CC=O.CCl", "barrier": 92.8, "error": 0.4, "type": "loss of chloromethane"}, {"product": "C=CC(=O)CCl.[H][H]", "barrier": 93.4, "error": 0.4, "type": "loss of hydrogen"}]}

* * *

{"reactant": "NC(=O)C(O)/C=C/C(F)F", "reactions_kcal_mol": [{"product": "N[C@@]1(O)O[C@H]1/C=C/C(F)F", "barrier": 47.5, "error": 0.7}, {"product": "N=C(O)C(O)/C=C/C(F)F", "barrier": 51.2, "error": 0.7, "type": "[1,3] hydrogen shift"}, {"product": "N=C=O.O/C=C/CC(F)F", "barrier": 56.0, "error": 0.7, "type": "loss of isocyanic acid"}, {"product": "N/C(O)=C(O)/C=C/C(F)F", "barrier": 68.3, "error": 0.7, "type": "[1,3] hydrogen shift"}, {"product": "N[C@@]1(O)[C@@H](O)[C@@H]1C=C(F)F", "barrier": 72.3, "error": 0.7}, {"product": "NC(=O)[C@@H]1O[C@@H]1CC(F)F", "barrier": 77.6, "error": 0.7}, {"product": "N=C=O.OC/C=C/C(F)F", "barrier": 88.9, "error": 0.7, "type": "loss of isocyanic acid"}]}

* * *

{"reactant": "C=CC(O)/C=C\\CC#N", "reactions_kcal_mol": [{"product": "C=C/C=C\\C=C\\C#N.O", "barrier": 65.9, "error": 0.6, "type": "loss of water"}, {"product": "C=CC=C=CCC#N.O", "barrier": 75.9, "error": 0.6, "type": "loss of water"}]}

* * *

{"reactant": "NC/C=C/C(O)c1ccco1", "reactions_kcal_mol": [{"product": "[NH3+]C/[C-]=C/C(O)c1ccco1", "barrier": 66.8, "error": 0.8, "type": "[1,3] hydrogen shift"}, {"product": "NCC=C=Cc1ccco1.O", "barrier": 78.2, "error": 0.8, "type": "loss of water"}, {"product": "NC/C=C/C=O.c1ccoc1", "barrier": 82.5, "error": 0.8}, {"product": "C=CCN.O=Cc1ccco1", "barrier": 87.9, "error": 0.8}]}